Computed activation energies (electronic energies, gas phase; relative to separate molecules; closed-shell steps only; machine-learned potential)

reactant: O[CH:4]=[CH2:3].[SiH3]/[CH:1]=C\C=[O:2]
product: O[C@H:4]1[O:2]C=C[C@@H:1]([SiH3])[CH2:3]1
bonds: formed C1-C3, O2-C4
barrier: 21.7 ± 0.6 kcal/mol

reactant: C(=C/[SiH3:3])/[CH:1]=[O:2].O[CH:5]=[CH2:4]
product: O[C@@H:5]([C@@H:1]1C=C[SiH2:3][O:2]1)[CH3:4]
bonds: broken Si3-H6; formed C1-C5, O2-Si3, H6-C4
barrier: 29.2 ± 0.6 kcal/mol

reactant: OC=[CH2:3].[SiH3]/[CH:1]=C\C=[O:2]
product: O/C=[CH:3]/[CH:1]([SiH3])/C=C\[OH:2]
bonds: broken C3-H4; formed C1-C3, O2-H4
barrier: 33.3 ± 0.6 kcal/mol

reactant: C=C[OH:3].[SiH3]/C=C\[CH:1]=[O:2]
product: C=C[O:3][CH:1](/C=C\[SiH3])[OH:2]
bonds: broken O3-H4; formed C1-O3, O2-H4
barrier: 34.8 ± 0.6 kcal/mol

---

reactant: NCC[C:1]#[CH:2].N[OH:3]
product: NCC[C:1](=[CH2:2])[O:3]N
bonds: broken O3-H4; formed C1-O3, C2-H4
barrier: 49.4 ± 0.5 kcal/mol

---

reactant: C[C:2]#C/C=[CH:1]\C=O.[SH2:3]
product: C[C:2](=C=C[CH2:1]C=O)[SH:3]
bonds: broken S3-H4; formed C1-H4, C2-S3
barrier: 42.5 ± 0.6 kcal/mol

reactant: C[C:2]#C/C=[CH:1]\C=O.[SH2:3]
product: C[CH:2]=C=C[CH:1](C=O)[SH:3]
bonds: broken S3-H4; formed C1-S3, C2-H4
barrier: 43.3 ± 0.6 kcal/mol

---

reactant: O=[CH:1]/C=C\Cc1ccccc1.[O+](=[O:2])[O-:3]
product: O=[C:1](/C=C\Cc1ccccc1)[O:2]O[OH:3]
bonds: broken C1-H4; formed C1-O2, H4-O3
barrier: 14.0 ± 2.1 kcal/mol

---

reactant: C1C[C@H:3]2[C@@H:2]([F:1])[N:4]2C1
product: C1C[CH:3]([F:1])[CH:2]=[N:4]C1
bonds: broken F1-C2, C3-N4; formed F1-C3
barrier: 56.0 ± 2.1 kcal/mol

reactant: F[C@@H]1[C@@H:1]2CCC[N:2]12
product: FC1[C-:1]2CCC[NH+:2]12
bonds: broken C1-H3; formed N2-H3
barrier: 64.6 ± 0.5 kcal/mol

reactant: F[C@@H]1[C@@H:1]2C[CH2:2][CH2:3][N:4]12
product: FC([CH:1]1C[CH2:2]1)[N:4]=[CH2:3]
bonds: broken C1-N4, C2-C3; formed C1-C2
barrier: 73.8 ± 2.1 kcal/mol

reactant: F[C@@H]1[C@@H:1]2[CH2:2]CC[N:3]12
product: FC1[CH:1]=[CH:2]CC[NH:3]1
bonds: broken C1-N3, C2-H4; formed N3-H4
barrier: 75.4 ± 2.1 kcal/mol

reactant: F[C@@H:1]1[C@@H:2]2CCC[N:3]12
product: F[C:1]1=[N:3]CCC[CH2:2]1
bonds: broken C1-H4, C2-N3; formed C2-H4
barrier: 76.4 ± 0.6 kcal/mol

reactant: F[C@@H]1[C@@H:1]2CC[CH2:2][N:3]12
product: FC1[CH2:1]CC[CH:2]=[N:3]1
bonds: broken C1-N3, C2-H4; formed C1-H4
barrier: 87.5 ± 2.1 kcal/mol

---

reactant: CC(/C(C(C)Cl)=[CH:1]\C)=[N:2]\C
product: CC1=C([C@@H](C)Cl)[C@@H:1](C)[N:2]1C
bonds: formed C1-N2
barrier: 44.0 ± 0.7 kcal/mol

reactant: C/N=C(C)/[C:2](C(Cl)[CH3:3])=[CH:1]\C
product: C/N=C(\C)[C@@:2]1([CH2:1]C)[C@H](Cl)[CH2:3]1
bonds: broken C3-H4; formed C1-H4, C2-C3
barrier: 77.7 ± 2.1 kcal/mol

reactant: C/N=[C:2](/C(=C\[CH3:1])C(C)Cl)[CH3:3]
product: CN=[C:2]=C(C=[CH2:1])C(C)Cl.[CH4:3]
bonds: broken C1-H4, C2-C3; formed C3-H4
barrier: 86.6 ± 0.7 kcal/mol